Computed reactions, easiest found (gas phase, electronic energies; reactants and products apart; closed-shell steps only; from a machine-learned potential)

Reactant: C[Si@@H](CS)[C@](C)(O)F
Product: CC(=O)[SiH](C)CS.F
Barrier: 173 ± 2 kJ/mol
Reaction energy: 41 ± 2 kJ/mol

Reactant: C[Si@@H](CS)[C@](C)(O)F
Product: C=S.C[SiH2]C(C)(O)F
Barrier: 337 ± 2 kJ/mol
Reaction energy: 151 ± 2 kJ/mol

Reactant: C=C(CCN)OCSCC
Product: C=CC(=C)OCSCC.N
Barrier: 302 ± 3 kJ/mol
Reaction energy: 56 ± 3 kJ/mol

Reactant: C=C(CCN)OCSCC
Product: C#CCCN.CCSCO
Barrier: 346 ± 3 kJ/mol
Reaction energy: 133 ± 3 kJ/mol

Reactant: C=C(CCN)OCSCC
Product: C=C=CCN.CCSCO
Barrier: 361 ± 3 kJ/mol
Reaction energy: 132 ± 3 kJ/mol

Reactant: COB1CC1Cl.[C-]#[N+]/N=C(\C)Cl
Product: [C-]#[N+]/N=C(\C)CC(Cl)B(Cl)OC
Barrier: 144 ± 4 kJ/mol
Reaction energy: -334 ± 4 kJ/mol

Reactant: CCOCC(O)(O)CC
Product: CCOCC(=O)CC.O
Barrier: 193 ± 2 kJ/mol
Reaction energy: 40 ± 2 kJ/mol

Reactant: CCOCC(O)(O)CC
Product: CCO/C=C(\O)CC.O
Barrier: 276 ± 2 kJ/mol
Reaction energy: 95 ± 2 kJ/mol

Reactant: CCOCC(O)(O)CC
Product: C/C=C(\O)COCC.O
Barrier: 283 ± 2 kJ/mol
Reaction energy: 73 ± 2 kJ/mol

Reactant: CCOCC(O)(O)CC
Product: CCCC(=O)O.CCO
Barrier: 319 ± 2 kJ/mol
Reaction energy: -35 ± 2 kJ/mol

Reactant: CCOCC(O)(O)CC
Product: CC.CCOCC(=O)O
Barrier: 348 ± 2 kJ/mol
Reaction energy: 10 ± 2 kJ/mol

Reactant: CCOCC(O)(O)CC
Product: CCC(=O)O.CCOC
Barrier: 363 ± 2 kJ/mol
Reaction energy: 3 ± 2 kJ/mol

Reactant: CCNNC(C)(C)OC
Product: CCNN=C(C)C.CO
Barrier: 202 ± 3 kJ/mol
Reaction energy: 32 ± 3 kJ/mol

Reactant: CC(CO)NS.CCC(=N)NC
Product: CC.CNC(=N)N(S)C(C)CO
Barrier: 406 ± 4 kJ/mol
Reaction energy: -22 ± 4 kJ/mol

Reactant: C[C@@H]([SiH3])[C@H](O)C(C)(C)F
Product: C/C=C/C(C)(C)F.O[SiH3]
Barrier: 165 ± 3 kJ/mol
Reaction energy: -39 ± 3 kJ/mol

Reactant: C[C@@H]([SiH3])[C@H](O)C(C)(C)F
Product: C=C(C)[C@@H](O)[C@@H](C)[SiH3].F
Barrier: 222 ± 3 kJ/mol
Reaction energy: 76 ± 3 kJ/mol

Reactant: C[C@@H]([SiH3])[C@H](O)C(C)(C)F
Product: C/C([SiH3])=C\C(C)(C)F.O
Barrier: 285 ± 3 kJ/mol
Reaction energy: 56 ± 3 kJ/mol

Reactant: C[C@@H]([SiH3])[C@H](O)C(C)(C)F
Product: CCC(O[SiH3])C(C)(C)F
Barrier: 317 ± 3 kJ/mol
Reaction energy: -105 ± 3 kJ/mol

Reactant: C[C@@H]([SiH3])[C@H](O)C(C)(C)F
Product: CC(C)F.CC([SiH3])C=O
Barrier: 390 ± 3 kJ/mol
Reaction energy: 59 ± 3 kJ/mol

Reactant: C1=NCCO1.O=NC1(F)CS1
Product: ON([C@@H]1N=CCO1)[C@]1(F)CS1
Barrier: 147 ± 3 kJ/mol
Reaction energy: -97 ± 3 kJ/mol

Reactant: C=CSC(C)C=N
Product: C/C=C/NCC=S
Barrier: 135 ± 2 kJ/mol
Reaction energy: 33 ± 2 kJ/mol

Reactant: C=CSC(C)C=N
Product: C=CC=N.CC=S
Barrier: 197 ± 2 kJ/mol
Reaction energy: 86 ± 2 kJ/mol

Reactant: C=CSC(C)C=N
Product: CC=C=N.CC=S
Barrier: 260 ± 2 kJ/mol
Reaction energy: 117 ± 2 kJ/mol

Reactant: C=CSC(C)C=N
Product: C=CS/C(C)=C\N
Barrier: 281 ± 2 kJ/mol
Reaction energy: -4 ± 2 kJ/mol

Reactant: C=CN(C)[C@@H]1BC[C@H]1F
Product: C=C/[N+](C)=C\C1(F)[BH2-]C1
Barrier: 143 ± 3 kJ/mol
Reaction energy: 2 ± 3 kJ/mol

Reactant: C=CN(C)[C@@H]1BC[C@H]1F
Product: C=C/[N+](C)=C\[BH2-]/C=C/F
Barrier: 177 ± 3 kJ/mol
Reaction energy: 28 ± 3 kJ/mol

Reactant: C=C1CNC[C@@](C)(OC)[C@@H]1Cl
Product: C=C(C)[C@@H](Cl)[C@@](C)(C=N)OC
Barrier: 290 ± 3 kJ/mol
Reaction energy: 44 ± 3 kJ/mol

Reactant: C=C1CNC[C@@](C)(OC)[C@@H]1Cl
Product: CO[C@]1(C)CN2C[C@@]2(C)[C@H]1Cl
Barrier: 346 ± 3 kJ/mol
Reaction energy: 42 ± 3 kJ/mol

Reactant: C=C1CNC[C@@](C)(OC)[C@@H]1Cl
Product: C=NCC(=C)[C@@H](Cl)[C@H](C)OC
Barrier: 484 ± 3 kJ/mol
Reaction energy: 78 ± 3 kJ/mol

Reactant: C=C1CNC[C@@](C)(OC)[C@@H]1Cl
Product: CO[C@]12CC[C@@H](CNC1)[C@H]2Cl
Barrier: 515 ± 3 kJ/mol
Reaction energy: 301 ± 3 kJ/mol

Reactant: C=NC(C)(N)S.N[C@@H]1C[C@H]1CO
Product: C[C@](N)(S)NCOC[C@@H]1C[C@H]1N
Barrier: 179 ± 4 kJ/mol
Reaction energy: -57 ± 4 kJ/mol